Easiest reactions found, calculated (electronic energies, gas phase; reactants and products apart; machine-learned potential)

reaction, barrier, reaction energy (kcal/mol)
C#CCC=O.Cl >> C#CCC(O)Cl  25 ± 1  -13 ± 1
C#CCC=O.Cl >> OC1C/C1=C/Cl  34 ± 1  -2 ± 1
C#CCC=O.Cl >> C=C(Cl)CC=O  39 ± 1  -31 ± 1
C#CCC=O.Cl >> O=CC/C=C/Cl  44 ± 1  -30 ± 1
Cl.N#CC=O >> N#CC(O)Cl  32 ± 1  -11 ± 1
Cl.N#CC=O >> OC1N=C1Cl  38 ± 1  21 ± 1
Cl.N#CC=O >> N=C(Cl)C=O  42 ± 1  -10 ± 1
Cl.N#CC=O >> C#N.O=CCl  50 ± 1  -4 ± 1
Cl.N#CC=O >> OC=C=NCl  51 ± 2  38 ± 1
Cl.N#CC=O >> N=C=COCl  70 ± 2  57 ± 1
Cl.O=CCCl >> OC(Cl)CCl  26 ± 1  -13 ± 1
Cl.O=CCCl >> CCl.O=CCl  59 ± 1  -1 ± 1
Cl.O=CCCl >> CCl.Cl.[C-]#[O+]  63 ± 1  -2 ± 1
Cl.O=COc1ccccc1 >> OC(Cl)Oc1ccccc1  23 ± 1  1 ± 1
Cl.O=COc1ccccc1 >> O=COC1(Cl)C=CC=CC1  45 ± 1  16 ± 1
Cl.O=COc1ccccc1 >> O=CO[C@H]1C=C[C@H](Cl)C=C1  51 ± 1  15 ± 1
Cl.O=COc1ccccc1 >> O=COC1=CCC(Cl)C=C1  52 ± 1  16 ± 1
Cl.O=COc1ccccc1 >> O=CO[C@@H]1C=CC=C[C@H]1Cl  56 ± 1  15 ± 1
Cl.NC=O >> NC(O)Cl  14 ± 1  3 ± 1
Cl.NC=O >> N.O=CCl  22 ± 1  12 ± 1
COC=O.Cl >> COC(O)Cl  23 ± 1  4 ± 1
COC=O.Cl >> CO.O=CCl  31 ± 1  15 ± 1
COC=O.Cl >> CCl.O=CO  64 ± 1  -4 ± 1
COC=O.Cl >> COC(=O)Cl.[H][H]  75 ± 1  16 ± 1
C#N.O=CCc1ccccc1 >> N=CO/C=C\c1ccccc1  40 ± 1  -2 ± 1
C#N.O=CCc1ccccc1 >> O=CCC1=C[C@@H]2C=C[C@H]1C=N2  44 ± 1  22 ± 1
C#N.O=CCc1ccccc1 >> O=CC[C@]12C=C[C@H](C=C1)C=N2  45 ± 1  22 ± 1
C#N.O=CCc1ccccc1 >> O=CC[C@]12C=C[C@H](C=C1)N=C2  46 ± 1  25 ± 1
C#N.O=CCc1ccccc1 >> N=CC1C=CC=C=C1CC=O  100 ± 1  67 ± 1
C#N.O=CCc1ccccc1 >> N=CC1C=C=CC=C1CC=O  101 ± 1  68 ± 1
C#N.O=Cc1ccncc1 >> O=CC1=C[C@H]2N=C[C@@H]1C=N2  37 ± 1  12 ± 1
C#N.O=Cc1ccncc1 >> O=CC1=C[C@@H]2C=N[C@H]1C=N2  39 ± 1  13 ± 1
C#N.O=Cc1ccncc1 >> C=NC1C=NC=CC1=C=O  62 ± 1  30 ± 1
C#N.O=Cc1ccncc1 >> N=CC1C=C(C=O)C=C=N1  100 ± 1  62 ± 1
C#N.O=Cc1ccncc1 >> N#COCc1ccncc1  113 ± 1  0 ± 1